Calculated start, saddle point and product (gas phase, no zero-point energy; machine-learned potential, ±0.6 kcal/mol)

FC(F)CC(=S)C(F)F → FC(F)=C(S)CC(F)F

Reactant (Å):
C -0.6 0.1 -0.7
C 0.8 -0.2 -0.4
S -1.5 -0.9 -1.6
C -1.2 1.3 -0.1
F -2.5 1.6 -0.5
F -0.5 2.4 -0.6
C 0.9 -1.1 0.7
F 0.3 -0.6 1.8
F 2.2 -1.3 1.0
H 1.3 -0.6 -1.3
H 1.3 0.8 -0.2
H -1.2 1.3 1.0
H 0.4 -2.1 0.6

Transition state (Å), 58.4 kcal/mol above it:
C -0.7 0.2 -0.5
C 0.7 -0.1 -0.3
S -1.8 -1.1 -1.1
C -1.1 1.5 -0.6
F -2.3 1.9 -0.9
F -0.4 2.5 -0.3
C 0.9 -1.1 0.8
F 0.4 -0.7 1.9
F 2.3 -1.3 0.9
H 1.2 -0.4 -1.2
H 1.3 0.8 0.0
H -1.2 0.4 0.5
H 0.5 -2.1 0.5

Product (Å), at 3.9 kcal/mol:
C -0.6 0.3 -0.6
C 0.8 -0.0 -0.4
S -1.8 -1.0 -0.9
C -1.0 1.6 -0.6
F -2.3 2.0 -0.8
F -0.3 2.6 -0.4
C 1.0 -0.9 0.9
F 0.6 -0.2 2.0
F 2.3 -1.1 1.0
H 1.2 -0.6 -1.2
H 1.4 0.9 -0.3
H -2.0 -1.3 0.3
H 0.5 -1.8 0.8

Changing bonds at start, saddle and product (Å; atoms numbered as listed): C4-H12 1.09, 1.58, 3.20; S3-H12 3.43, 2.30, 1.34